Computed reactant, transition state and product (electronic energies, gas phase; machine-learned potential, ±3 kJ/mol)

N/C(C=S)=C(\F)OCO → C=O.NC(C=S)C(=O)F (loss of formaldehyde)

15
reactant, positions in Å
N 1.956 -0.623 -1.113
C 0.887 0.115 -0.626
C 0.067 0.877 -1.535
S 0.397 1.054 -3.119
C 0.560 0.118 0.686
F 1.305 -0.596 1.545
O -0.426 0.799 1.264
C -1.517 -0.029 1.717
O -2.266 -0.514 0.664
H 2.713 -0.752 -0.463
H 2.256 -0.291 -2.019
H -0.805 1.344 -1.091
H -1.106 -0.823 2.342
H -2.143 0.641 2.293
H -1.812 -1.258 0.263

15
transition state, 132 kJ/mol above the reactant
N 1.482 -0.964 -1.049
C 0.628 -0.006 -0.481
C 0.015 0.998 -1.340
S 0.223 1.071 -2.950
C 0.712 0.317 0.900
F 1.652 -0.381 1.573
O -0.099 0.969 1.549
C -1.768 -0.241 1.534
O -1.746 -0.675 0.350
H 2.285 -1.180 -0.482
H 1.734 -0.707 -1.995
H -0.619 1.709 -0.820
H -1.335 -0.823 2.344
H -2.437 0.577 1.783
H -0.662 -0.604 -0.109

15
product, 3 kJ/mol relative to the reactant
N 1.675 -1.305 -0.818
C 0.641 -0.411 -0.364
C 0.297 0.784 -1.248
S 1.066 1.156 -2.611
C 0.991 0.145 0.999
F 2.296 0.457 1.075
O 0.267 0.360 1.910
C -2.561 0.240 1.438
O -2.501 0.116 0.240
H 2.518 -0.780 -1.021
H 1.388 -1.718 -1.696
H -0.543 1.377 -0.892
H -2.571 -0.629 2.109
H -2.608 1.230 1.914
H -0.292 -0.961 -0.226

Changing bonds at start, saddle and product (Å; atoms numbered as listed): O7–C8 1.44, 2.06, 2.87; O9–H15 0.96, 1.18, 2.50; C2–H15 3.16, 1.47, 1.09


NC(O)(Cl)C1(N=O)CC1 → Cl.NC(=O)C1(N=O)CC1 (loss of hydrogen chloride)

16
reactant, positions in Å
N -1.765 0.054 -1.165
C -1.089 0.181 0.051
O -1.516 -0.834 0.891
Cl -1.487 1.796 0.941
C 0.404 0.204 -0.157
N 0.787 1.204 -1.143
O 1.980 1.347 -1.281
C 1.359 -0.138 0.943
C 1.173 -1.095 -0.182
H -2.766 0.081 -1.033
H -1.469 0.755 -1.830
H -1.461 -0.512 1.794
H 0.927 -0.380 1.902
H 2.263 0.452 0.953
H 0.589 -1.986 -0.013
H 1.951 -1.143 -0.930

16
transition state, 34 kJ/mol above the reactant
N -1.811 0.317 -1.119
C -1.049 -0.044 -0.120
O -1.547 -0.925 0.743
Cl -1.380 1.658 1.685
C 0.409 0.102 -0.264
N 0.763 1.013 -1.334
O 1.949 1.190 -1.479
C 1.334 -0.077 0.906
C 1.271 -1.159 -0.093
H -2.807 0.231 -0.999
H -1.437 0.957 -1.802
H -1.632 -0.379 1.567
H 0.840 -0.194 1.857
H 2.185 0.586 0.872
H 0.724 -2.058 0.144
H 2.067 -1.232 -0.819

16
product, -70 kJ/mol relative to the reactant
N -1.728 0.328 -1.662
C -1.118 0.065 -0.495
O -1.738 -0.210 0.525
Cl -1.015 -0.845 3.453
C 0.370 0.130 -0.518
N 0.931 0.466 -1.806
O 2.139 0.516 -1.846
C 1.102 0.619 0.726
C 1.162 -0.809 0.383
H -2.731 0.294 -1.692
H -1.192 0.548 -2.481
H -1.368 -0.589 2.229
H 0.467 0.926 1.543
H 1.966 1.225 0.501
H 0.568 -1.502 0.958
H 2.069 -1.177 -0.076

Changing bonds at start, saddle and product (Å; atoms numbered as listed): C2–Cl4 1.89, 2.50, 4.05; O3–H12 0.96, 0.99, 1.78; Cl4–H12 2.46, 2.06, 1.30


C#CCC/C(=N\C)OC → COC12CCC1=CN2C

20
reactant, positions in Å
C -0.079 -1.117 -0.874
C -0.713 0.107 -0.271
O -1.782 -0.273 0.473
C -2.444 0.774 1.174
N -0.396 1.327 -0.349
C 0.764 1.756 -1.098
C 0.669 -1.942 0.181
C 1.796 -1.212 0.759
C 2.715 -0.579 1.214
H -0.876 -1.729 -1.295
H 0.599 -0.844 -1.677
H -3.236 0.290 1.736
H -2.856 1.502 0.477
H -1.752 1.285 1.840
H 0.442 2.427 -1.894
H 1.361 0.953 -1.534
H 1.410 2.328 -0.434
H 1.035 -2.863 -0.275
H -0.023 -2.226 0.974
H 3.525 -0.032 1.627

20
transition state, 323 kJ/mol above the reactant
C -0.349 -1.209 -1.105
C -0.470 -0.120 -0.089
O -1.554 -0.179 0.652
C -1.601 0.672 1.809
N 0.370 1.006 -0.025
C 0.804 1.640 -1.264
C 0.503 -2.046 -0.138
C 1.223 -1.096 0.835
C 1.338 0.252 0.745
H -1.307 -1.632 -1.405
H 0.206 -0.874 -1.978
H -2.534 0.425 2.301
H -1.575 1.715 1.508
H -0.750 0.447 2.448
H -0.056 2.047 -1.795
H 1.349 0.956 -1.923
H 1.465 2.462 -1.000
H 1.238 -2.690 -0.618
H -0.156 -2.688 0.444
H 2.016 0.851 1.352

20
product, 167 kJ/mol relative to the reactant
C -0.091 -1.369 -0.952
C -0.336 -0.202 0.064
O -1.666 -0.069 0.382
C -1.877 0.651 1.590
N 0.493 1.010 0.040
C 0.618 1.904 -1.087
C 0.709 -2.193 0.104
C 0.787 -0.880 0.877
C 1.548 0.200 0.522
H -1.022 -1.806 -1.304
H 0.537 -1.060 -1.788
H -2.905 0.468 1.886
H -1.720 1.719 1.440
H -1.197 0.295 2.366
H -0.350 2.360 -1.282
H 0.955 1.397 -1.999
H 1.327 2.696 -0.847
H 1.649 -2.623 -0.229
H 0.102 -2.953 0.591
H 2.602 0.394 0.378

Bond lengths, start to saddle to product (Å; atoms in order): C2–C8 3.02, 2.16, 1.54; N5–C9 3.97, 1.45, 1.41